Computed activation energies (gas phase, no zero-point energy; from a machine-learned potential, ±0.5 kcal/mol)

C#C[C@](C)(C=C)[C@@H](C)CC

| product | barrier (kcal/mol) | kind |
|---|---|---|
| C#C/C(C)=C\C.C=CCC | 55 |  |
| C=C=C(C)C=C.C=CCC | 59 |  |